Calculated relative energies of isomers, kcal/mol (electronic energies, gas phase; best shapes found; ±0.6 kcal/mol)

isomer,energy
CN1CCC=C/C1=C\S,0
CN1CCCC=C1C=S,1
C=CC/C=C(/C=S)NC,16

isomer,energy
CPC1=C(C)OCC1,0
C/C=C(/PC)C(C)=O,2
C=C/C(PC)=C(/C)O,8
C=C(O)/C(=C\C)PC,12
C/C(O)=C1\C(C)P1C,13

isomer,energy
C=NC1OCC(=O)OC1=O,0
O=C1COC2=NCOC2O1,1
C/N=C/C(=O)OC(=O)C=O,6
C=NC(=C=O)OCC(=O)O,30
C=NC(OC=C=O)C(=O)O,31

isomer,energy
Nc1ccc(/C=C/[O-])cc1,0
Nc1ccc(/C=[C-]/O)cc1,40
Nc1c[c-]c(/C=C/O)cc1,49
[CH-]=COc1ccc(N)cc1,59

isomer,energy
CCC(=O)/C(N)=C/O,0
NC1=C(O)CCC1O,2
N[C@]1(C=O)CC[C@@H]1O,17
CCC(O)C(N)=C=O,21
CCC1OC(O)=C1N,33

isomer,energy
CC(=O)OCOC=O,0
CC(OC=O)OC=O,2
CC1OCOC(=O)O1,6

isomer,energy
CCC1=CCC(C)(C)N1,0
CC/C=C1\CC(C)(C)N1,21
CCC#CCC(C)(C)N,26

isomer,energy
C[Si](C)(C)/C=C/[O-],0
C[Si](C)(C)/[C-]=C/O,34
C[Si](C)(C)/C=[C-]/O,41
[CH2-][Si](C)(C)/C=C/O,42

isomer,energy
CNC(=[NH2+])[C@H](N)[C@@](C)([S-])Cl,0
CN/C(N)=C(\N)C(C)(S)Cl,5
CN[C@H](N)[C@]1(N)S[C@]1(C)Cl,5

isomer,energy
C=CO[C@]1(Cl)C(=O)N[C@@]1(C)Cl,0
C=CO[C@]1(Cl)C(O)=N[C@@]1(C)Cl,15
C[C@@H]1OC2=N[C@@](C)(Cl)[C@]2(Cl)O1,21
CC1(Cl)NC(OCC=O)=C1Cl,23